Calculated reaction energies (electronic energies, gas phase; products apart; machine-learned potential, ±0.03 eV)

**CC(N)(S)/C=C/C(Br)Br**

| product | reaction energy (eV) | kind |
|---|---|---|
| CC([NH3+])([S-])/C=C/C(Br)Br | 0.93 | [1,3] hydrogen shift |
| CC(=N)/C=C/C(Br)Br.S | 0.60 | loss of hydrogen sulfide |
| C[C@@]1(N)S[C@@H]1CC(Br)Br | -0.24 |  |
| C[C@@]1(N)S[C@H]1CC(Br)Br | -0.33 |  |